Isomers, calculated energies in eV (gas phase, electronic energies; best shapes found; ±0.03 eV)

B[C@H]1/C(=C/C)C[C@@H]1C  0.00
BC(C)C(=C)/C=C\C  0.05
BC(C)/C(C)=C/C=C  0.13
C/C=C\[C@]1(C)B[C@H]1C  0.55

---

CCC1=NCC(C)(C)O1  0.00
C=C(C)CNC(=O)CC  0.14
CCC1(O)CC(C)=CN1  0.40
CCC1(O)C=C(C)CN1  0.48
C=C1CNC(O)(CC)C1  0.65
C=C(C)C/N=C(/O)CC  0.73
C=C(C)COC(=N)CC  0.87
C/C=C1/NCC(C)CO1  0.91
C=C(C)CN/C(O)=C/C  1.25